Computed activation energies (electronic energies, gas phase; closed-shell steps only; machine-learned potential)

CC1=C(F)CC1Cl
  C=C(F)/C(C)=C/Cl   barrier 33 ± 1 kcal/mol  (ring opening)
  CC1=CCC1(F)Cl   barrier 50 ± 1 kcal/mol  ([1,3] shift of a group)
  C[C@@]1(Cl)[C@@H]2C[C@]21F   barrier 55 ± 1 kcal/mol
  CC1=C(F)C=C1.Cl   barrier 64 ± 1 kcal/mol  (loss of hydrogen chloride)
  C/C(F)=C1/CC1Cl   barrier 102 ± 1 kcal/mol

---

CO[C@@H]1[C@@](C)(S)[C@]1(C)Cl
  CO[C@H](C(C)=S)[C@@H](C)Cl   barrier 57 ± 1 kcal/mol
  COCC(C)(Cl)C(C)=S   barrier 60 ± 1 kcal/mol

---

CCC[C@@H]1C[C@@H]1N
  CCCC(C)C=N   barrier 61 ± 1 kcal/mol
  CCC/C=C(/C)N   barrier 69 ± 2 kcal/mol
  CCC[C@@H]1[CH-][C@@H]1[NH3+]   barrier 74 ± 1 kcal/mol  ([1,3] hydrogen shift)

---

C=C1C[C@@H](C)[Si@H]1N
  C=C(CCC)[SiH]=N   barrier 73 ± 1 kcal/mol
  C[C@@H]1C[C@]2(C)N[Si@H]12   barrier 82 ± 1 kcal/mol

---

CCC(=O)N(O)C=C(C)C
  CC(C)=CN=O.CCC=O   barrier 124 ± 1 kcal/mol

---

CCC(C)(C)CSCF
  C=S.CCC(C)(C)CF   barrier 80 ± 1 kcal/mol
  CC1(C)CCSC1.CF   barrier 97 ± 2 kcal/mol  (loss of fluoromethane)